Calculated barriers for different R in [R]c1ccnc(O)c1 ([1,5] hydrogen shift) (gas phase, electronic energies; closed-shell steps only; lowest routes found; ±0.7 kcal/mol)

R = methylthio: CSc1ccnc(O)c1 → CSC1=CC(=O)N=CC1

R,barrier / kcal/mol,reaction energy / kcal/mol
difluoromethyl,103.6,22.3
2-hydroxyethyl,103.8,22.7
carboxymethyl,104.1,22.0
trifluoromethoxy,106.8,22.4
trifluoromethyl,103.7,23.2
methylthio,103.0,21.2